Calculated reactions and barriers (gas phase, no zero-point energy; reactants and products apart; ±0.5 kcal/mol)

reactant: F[C:2]1=[CH:1]CC1.[SH2:3]
product: F[C:2]1([SH:3])CC[CH2:1]1
bonds: broken S3-H4; formed C1-H4, C2-S3
barrier: 46 kcal/mol
reaction energy: -27 kcal/mol

reactant: F[C:2]1=[CH:1]CC1.[SH2:3]
product: F[C@@H:2]1CC[C@H:1]1[SH:3]
bonds: broken S3-H4; formed C1-S3, C2-H4
barrier: 52 kcal/mol
reaction energy: -25 kcal/mol

reactant: C1=[C:1]([F:2])CC1.[SH2:3]
product: C1=[C:1]([SH:3])CC1.[FH:2]
bonds: broken C1-F2, S3-H4; formed C1-S3, F2-H4
barrier: 62 kcal/mol
reaction energy: -9 kcal/mol